Partners for C#CCS: lowest computed barriers found (gas phase, no zero-point energy; reactants and products apart; closed-shell steps only; from a machine-learned potential, ±0.5 kcal/mol)

| partner | products | barrier (kcal/mol) | reaction energy (kcal/mol) |
|---|---|---|---|
| methylenetrimethylphosphorane | C#CCSP(C)(C)(C)C | -6 | -21 |
| hydrogen sulfide | C=C(S)CS | 49 | -37 |
| methyl vinyl ether | C#CCSC(C)OC | 36 | -22 |
| furan | SCC1=C[C@H]2C=C[C@@H]1O2 | 26 | -15 |
| boron trifluoride | FB(F)/C=C(\F)CS | 30 | -2 |
| ethanol | C=C(CS)OCC | 46 | -37 |
| hydrogen bromide | Br.C=C1CS1 | 27 | -10 |
| trimethylamine | C#CCSC.CNC | 68 | -4 |
| hydrogen cyanide | N=CC=C=CS | 33 | -15 |
| hydroxylamine | NO/C=C/CS | 48 | -32 |
| hydrogen chloride | C=C(Cl)CS | 38 | -32 |